Isomers by computed energy, kcal/mol (gas phase, no zero-point energy; best shapes found; machine-learned potential, ±0.8 kcal/mol)

CSC[C@]1(C)N=C[C@H](C)C1=O < CS[C@H]1[C@H](C)C=N[C@]1(C)C=O < C=C/C=N\C(C)(C=O)CSC < CS/C=C(C)\N=C/[C@H]1C[C@@H]1O < C=C=CN1[C@H](O)[C@]1(C)CSC
0.0, 6.1, 31.6, 38.2, 63.5